Loss of methane, calculated (gas phase, electronic energies; products apart; closed-shell steps only)

(barrier, reaction energy; kcal/mol)
CSC1=C(N)CC1O | C.N=C1CC(O)C1=S | 67.3 ± 2.1 | +17.8 ± 0.6
C=C=C(CO)/C(=C/CF)SC | C.C=C=C(CO)C(=S)/C=C/F | 69.0 ± 0.8 | +9.9 ± 0.8
C[Si](O)(F)CC=O | C.O=CC[Si](=O)F | 73.0 ± 0.5 | +50.1 ± 0.5
CCC1(C)SCC=C1C | C.CCc1sccc1C | 75.6 ± 0.6 | +1.7 ± 0.6
CPC1=C(CO)CC1C | C.CC1C/C(=C/O)C1=P | 76.1 ± 0.6 | +14.3 ± 0.6
CC1=N[C@@H](C)[C@@H](C)CC1 | C.CC1=CCC(C)C=N1 | 76.8 ± 0.6 | +20.2 ± 0.6
CCNC(C)(C)PN | C.CC/N=C(\C)PN | 78.0 ± 2.1 | +11.5 ± 0.6
CO[SiH](N)C1[BH2-][S+]1OC | C.CO[S+]1[BH2-]C1[Si](N)=O | 83.3 ± 0.6 | +10.5 ± 0.6
CC(=O)N[C@H]1[C@@H]2[C@@H](NC(C)=O)[C@H]12 | C.CC(=O)N[C@@H]1[C@H]2[C@H](N=C=O)[C@@H]12 | 85.0 ± 0.8 | +15.0 ± 0.8
B/C=C/C(C)(O)/C(C)=N/C | B/C=C/C(=O)/C(C)=N/C.C | 88.3 ± 0.7 | +8.2 ± 0.7
CC(O)(CP)C(=O)Cl | C.O=C(Cl)C(=O)CP | 93.9 ± 0.6 | +16.1 ± 0.6
C=CC(CF)C(OC)OC | C.C=CC(CF)C(=O)OC | 96.8 ± 0.7 | -18.7 ± 0.7